Loss of bromomethane, calculated (gas phase, electronic energies; products apart; closed-shell steps only; machine-learned potential, ±0.6 kcal/mol)

(barrier, reaction energy; kcal/mol)
COC(Br)(CCN)OC → CBr.COC(=O)CCN: 58.1, -11.3
COC(C)(Br)OC → CBr.COC(C)=O: 56.0, -10.6
COC(Br)(CCF)OC → CBr.COC(=O)CCF: 52.8, -11.1
COC(Br)(CO)OC → CBr.COC(=O)CO: 62.1, -10.0
COC(Br)(CS(C)=O)OC → CBr.COC(=O)CS(C)=O: 58.1, -12.1
COC(S)(CBr)OC → CBr.COC(=S)OC: 77.5, 2.2